Isomers by computed energy, kJ/mol (gas phase, electronic energies; best shapes found; ±2 kJ/mol)

CCC#CC(=S)NC  0
CCC#CC(=N)SC  22
CC/C=C1N=C/1SC  99
C=[S+][C-](N)C#CCC  176

O=C1S[C@H]2S[C@@H]3C[C@H]2C1=C3F  0
O=C=C1SC(C=S)CC=C1F  103
O=C=C=C(F)C1CC(S)=CS1  130
O=C=C=C(F)[C@H]1C[C@H]2S[C@H]2S1  133
O=C=C=C(F)C1CC=C(S)S1  134
O=C=C=C(F)[C@H]1C=C[C@@H](S)S1  146

CC[C@H]1C[C@H]2S[C@H]2C1  0
CC[C@H]1C=C[C@@H](S)C1  11
CC/C(C)=C/C=C/S  56
CCC(C)/C=C\C=S  62

CCC1=NCC(F)=N1  0
C=CC1=NCC(F)N1  14
C/C=C1/N=C(F)CN1  38
CC=C=NCC(=N)F  122